Computed reactions and their energies (electronic energies, gas phase; relative to separate molecules; from a machine-learned potential, ±1 kcal/mol)

# O=C=Cc1ccc(Cl)cc1.O=[O+][O-]
  O=C1OOOC1c1ccc(Cl)cc1   ΔE -67.2 kcal/mol
  O=C=C[C@@]12C=CC(Cl)=C[C@@H]1OOO2   ΔE -19.9 kcal/mol